Computed reactions and their energies (electronic energies, gas phase; relative to separate molecules; machine-learned potential, ±0.8 kcal/mol)

Reactions of C=C(C)SNS.CC1(S)C=NC1
1. CC(C)(SNS)[C@@H]1N=C[C@]1(C)S; ΔE = -23.8 kcal/mol